Easiest reactions found, calculated (electronic energies, gas phase; reactants and products apart)

Reactions of CCC(C)(Cl)Br

| product | barrier (kcal/mol) | reaction energy (kcal/mol) | kind |
|---|---|---|---|
| Br.C=C(Cl)CC | 48.3 ± 0.4 | +20.1 ± 0.5 | loss of hydrogen bromide |
| Br.C/C=C(/C)Cl | 49.4 ± 0.4 | +17.5 ± 0.5 | loss of hydrogen bromide |
| Br.C/C=C(\C)Cl | 50.1 ± 0.4 | +18.9 ± 0.5 | loss of hydrogen bromide |
| C=C(Br)CC.Cl | 53.9 ± 0.5 | +18.9 ± 0.4 | loss of hydrogen chloride |
| C[C@H](Br)[C@@H](C)Cl | 67.5 ± 0.4 | -2.3 ± 0.4 |  |
| CCC(Cl)CBr | 69.8 ± 0.5 | -0.5 ± 0.4 |  |
| CCC(Br)CCl | 75.5 ± 0.5 | -0.4 ± 0.4 |  |
| CC(C)(Br)CCl | 76.6 ± 0.4 | -3.1 ± 0.4 |  |

Reactions of CS/C=C(\C)O.F/C=C1\NCS1

| product | barrier (kcal/mol) | reaction energy (kcal/mol) | kind |
|---|---|---|---|
| CS[C@@H](C(C)=O)[C@@]1(CF)NCS1 | 20.8 ± 0.8 | -34.7 ± 0.8 | addition |

Reactions of C/N=C(N)/C(N)=C(\O)CN

| product | barrier (kcal/mol) | reaction energy (kcal/mol) | kind |
|---|---|---|---|
| CN/C(N)=C(/N)C(=O)CN | 3.2 ± 0.7 | -3.1 ± 0.7 | [1,5] hydrogen shift |

Reactions of C[C@@H](CF)[C@@H](O)CO[SiH3]

| product | barrier (kcal/mol) | reaction energy (kcal/mol) | kind |
|---|---|---|---|
| C[C@@H](CF)[C@@H]1CO[SiH2]O1.[H][H] | 41.1 ± 0.6 | -12.6 ± 0.6 | loss of hydrogen |
| C=C(C)C(O)CO[SiH3].F | 63.8 ± 0.7 | +11.3 ± 0.7 | loss of hydrogen fluoride |
| CC(C)C(O)CO[SiH2]F | 67.8 ± 0.6 | -58.0 ± 0.6 |  |
| C/C(=C/CO[SiH3])CF.O | 72.7 ± 0.6 | +16.2 ± 0.6 | loss of water |
| CC(CF)CCO[SiH2]O | 77.5 ± 0.6 | -43.6 ± 0.6 |  |
| C[C@H]1C[C@H](O[SiH3])[C@@H]1O.F | 92.0 ± 0.6 | +13.9 ± 0.6 | loss of hydrogen fluoride |
| CC(C=O)CF.CO[SiH3] | 102.7 ± 0.6 | +17.9 ± 0.6 |  |

Reactions of C/C(F)=C1/C(O)C=C(N)N1O

| product | barrier (kcal/mol) | reaction energy (kcal/mol) | kind |
|---|---|---|---|
| C/C(F)=C1\N=C(N)C=C1O.O | 39.2 ± 2.2 | -47.9 ± 0.8 | loss of water |
| C/C(F)=C1/[C@@H]2C[C@@](N)(O2)N1O | 52.8 ± 0.8 | +15.9 ± 0.8 |  |
| C/C(F)=C1/[C@@H](O)C[C@@]2(N)ON12 | 53.0 ± 0.8 | -3.9 ± 0.8 |  |
| C[C@@H](F)[C@@]12O[C@@H]1C=C(N)N2O | 58.7 ± 0.8 | +9.3 ± 0.8 |  |
| C/C(F)=C1/C(O)C=C([NH-])[NH+]1O | 59.0 ± 0.8 | +31.1 ± 0.8 | [1,3] hydrogen shift |
| C/C(F)=C1/C(O)CC(=N)N1O | 68.0 ± 0.8 | -10.0 ± 0.8 | [1,3] hydrogen shift |
| C=C(F)[C@]12[C@H]([C@@H](N)N1O)[C@@H]2O | 79.9 ± 0.9 | +32.5 ± 0.8 |  |

Reactions of O=C(CO)NO.O=C1CC2CN12

| product | barrier (kcal/mol) | reaction energy (kcal/mol) | kind |
|---|---|---|---|
| O=C1CC(CO/C(CO)=[NH+]\[O-])N1 | 36.5 ± 0.9 | -19.2 ± 0.8 |  |

Reactions of C=C=C1NCCC1(C)C

| product | barrier (kcal/mol) | reaction energy (kcal/mol) | kind |
|---|---|---|---|
| C=CC1=NCCC1(C)C | 50.7 ± 0.6 | -20.5 ± 0.6 | [1,3] hydrogen shift |
| C=C=C1[NH2+]C[CH-]C1(C)C | 81.8 ± 0.6 | +77.0 ± 0.6 | hydrogen shift |
| CC12CCC=C1NCC2 | 102.1 ± 0.7 | -25.4 ± 0.6 |  |

Reactions of C1=CB2CC2C1.C=NCCN=N

| product | barrier (kcal/mol) | reaction energy (kcal/mol) | kind |
|---|---|---|---|
| C=NC/C=N/N[C@@H]1CC[C@@H]2CB21 | 40.6 ± 0.8 | -20.1 ± 0.8 | addition |

Reactions of CCC(NC)C1=C(C)BS1

| product | barrier (kcal/mol) | reaction energy (kcal/mol) | kind |
|---|---|---|---|
| B=S.CC#CC(CC)NC | 31.4 ± 0.7 | +19.6 ± 0.7 | retro-[2+2] cycloaddition |
| C=C1BS/C1=C\CC.CN | 51.6 ± 0.8 | +10.1 ± 0.7 | loss of methylamine |
| CC/C(NC)=C1/[SH+][BH-]=C1C | 62.1 ± 0.8 | +26.7 ± 0.7 | [1,3] hydrogen shift |
| CC[C@@H]1N(C)[C@]12SB[C@@H]2C | 62.1 ± 0.7 | +1.2 ± 0.7 |  |
| BC(=C)C(=S)C(CC)NC | 71.7 ± 0.7 | +23.1 ± 0.7 |  |
| C/C=C1/SBCNC1CC | 80.1 ± 0.7 | -23.0 ± 0.7 |  |

Reactions of C/C(O)=N/C=O.NC(F)=C=CO

| product | barrier (kcal/mol) | reaction energy (kcal/mol) | kind |
|---|---|---|---|
| C[C@@]1(O)N=CO[C@](N)(F)/C1=C\O | 15.8 ± 0.8 | -35.9 ± 0.8 | [4+2] cycloaddition |

Reactions of C=C(C)CC1(C)CCS1

| product | barrier (kcal/mol) | reaction energy (kcal/mol) | kind |
|---|---|---|---|
| C=C(C)CC(=C)CCS | 52.5 ± 2.1 | +2.6 ± 0.6 |  |
| C=C.C=C(C)CC(C)=S | 68.5 ± 2.1 | +24.4 ± 0.7 | retro-[2+2] cycloaddition |
| C=C(C)C.CC1=CCS1 | 75.0 ± 2.1 | +22.8 ± 0.6 |  |

Reactions of C=C(CO)C(F)=C=N

| product | barrier (kcal/mol) | reaction energy (kcal/mol) | kind |
|---|---|---|---|
| C/C(CO)=C(/F)C#N | 37.0 ± 0.6 | -29.7 ± 0.6 | [1,5] hydrogen shift |
| C=C1COC(N)=C1F | 43.9 ± 0.6 | -25.7 ± 0.6 |  |
| C=C1COC(=N)C1F | 54.4 ± 0.6 | -29.2 ± 0.6 |  |
| C=C(CO)C1(F)C=N1 | 60.1 ± 0.6 | +5.0 ± 0.6 |  |
| CC1=C(F)C(=N)OC1 | 77.9 ± 0.6 | -39.1 ± 0.6 |  |